Hydrogen transfer between molecules, calculated barrier and reaction energy (gas phase, electronic energies; relative to the pair in contact; products in contact)

barrier, reaction energy in eV
- COCCN=C=S.C[O-] → CO.COC/C=N/[C-]=S: 0.05 ± 0.03, -0.17 ± 0.03
- C[S-].O=[N+]([O-])CN=C=S → CS.[O-]N([O-])/C=N\C#[S+]: 0.07 ± 0.03, -0.40 ± 0.03
- COCN=C=S.C[O-] → CO.CO/C=N\[C-]=S: 0.16 ± 0.02, 0.08 ± 0.02
- CC(C)(C)CN=C=S.C[C+](C)C → C=C(C)C.CC(C)(C)CNC#[S+]: 0.26 ± 0.04, -0.16 ± 0.04
- C=[N+]([O-])[O-].NCS → C=[N+]([O-])O.NC[S-]: 0.34 ± 0.02, 0.11 ± 0.02
- S=C=NCCl.[BH4-] → B.[S-]/C=N/CCl: 0.34 ± 0.02, 0.01 ± 0.02
- COC(=O)CN=C=S.[BH4-] → B.COC(=O)C/N=C/[S-]: 0.43 ± 0.03, 0.20 ± 0.03
- C=C[O-].CC(=O)CCN=C=S → C/C([O-])=C/CN=C=S.C=CO: 0.46 ± 0.03, 0.22 ± 0.03
- C=C[O-].FC(F)CN=C=S → C=CO.FC(F)/C=N/[C-]=S: 0.47 ± 0.03, 0.41 ± 0.03
- CP(C)CN=C=S.[BH4-] → B.CP(C)C/N=C/[S-]: 0.50 ± 0.02, 0.28 ± 0.02